Calculated start, saddle point and product (electronic energies, gas phase; from a machine-learned potential, ±0.6 kcal/mol)

C=CC(OC)OC(=C)CN → CO/C=C/CCC(=O)CN ([3,3] sigmatropic shift)

23
reactant, positions in Å
C -0.561 1.773 2.361
C -0.412 0.455 2.258
C 0.387 -0.186 1.176
O 1.267 -1.076 1.764
C 2.183 -1.646 0.845
O -0.474 -0.921 0.294
C -0.893 -0.207 -0.813
C -2.057 0.437 -0.807
C 0.064 -0.317 -1.971
N -0.260 0.407 -3.184
H -0.088 2.446 1.658
H -1.157 2.214 3.146
H -0.884 -0.229 2.951
H 0.923 0.568 0.584
H 1.669 -2.263 0.110
H 2.751 -0.867 0.331
H 2.863 -2.261 1.427
H -2.672 0.439 0.079
H -2.406 0.952 -1.688
H 0.166 -1.377 -2.211
H 1.052 0.002 -1.629
H -0.388 1.391 -2.988
H -1.128 0.069 -3.578

23
transition state, 23.8 kcal/mol above the reactant
C -0.681 1.531 1.206
C -0.209 0.461 1.920
C 0.792 -0.339 1.362
O 1.200 -1.414 2.028
C 2.136 -2.222 1.318
O -0.254 -1.156 -0.111
C -0.807 -0.233 -0.816
C -1.955 0.401 -0.394
C 0.005 0.273 -1.994
N -0.566 1.288 -2.863
H -0.065 1.997 0.450
H -1.508 2.119 1.570
H -0.774 0.049 2.745
H 1.489 0.078 0.644
H 1.654 -2.652 0.443
H 2.997 -1.624 1.015
H 2.453 -2.998 2.004
H -2.540 -0.051 0.392
H -2.428 1.161 -0.999
H 0.273 -0.595 -2.599
H 0.952 0.654 -1.596
H -0.796 2.121 -2.340
H -1.427 0.955 -3.275

23
product, -17.4 kcal/mol relative to the reactant
C -0.999 1.123 0.661
C -0.244 0.189 1.554
C 1.077 0.036 1.494
O 1.749 -0.769 2.356
C 2.967 -1.271 1.831
O -1.804 -1.833 -1.001
C -1.452 -0.675 -1.066
C -2.057 0.388 -0.175
C -0.366 -0.251 -2.046
N -0.625 0.950 -2.829
H -0.298 1.655 0.013
H -1.507 1.884 1.255
H -0.801 -0.396 2.276
H 1.693 0.579 0.780
H 2.781 -1.941 0.990
H 3.618 -0.456 1.508
H 3.450 -1.821 2.633
H -2.778 -0.108 0.473
H -2.600 1.106 -0.793
H -0.196 -1.090 -2.717
H 0.552 -0.102 -1.475
H -0.744 1.762 -2.239
H -1.474 0.848 -3.370

Bond lengths, start to saddle to product (Å; atoms in order): C3–O6 1.43, 1.98, 4.24; C1–C8 3.75, 2.34, 1.54


C=CC(O)(C=O)CS → C/C=C(\O)C=O.C=S

16
reactant, positions in Å
C 0.721 2.043 -0.089
C -0.078 1.066 0.328
C -0.133 -0.297 -0.316
O 0.761 -0.416 -1.381
C -1.553 -0.490 -0.831
O -1.781 -0.718 -1.993
C 0.117 -1.398 0.729
S 1.783 -1.398 1.427
H 0.725 3.003 0.405
H 1.384 1.887 -0.927
H -0.737 1.216 1.177
H 0.220 -0.566 -2.170
H -2.363 -0.412 -0.089
H 0.014 -2.369 0.245
H -0.622 -1.334 1.528
H 1.723 -0.175 1.966

16
transition state, 37.7 kcal/mol above the reactant
C 1.148 1.604 0.454
C -0.153 1.116 0.249
C -0.342 -0.006 -0.565
O 0.521 -0.204 -1.600
C -1.717 -0.498 -0.814
O -1.973 -1.160 -1.793
C 0.177 -1.402 0.757
S 1.720 -1.115 1.407
H 1.271 2.444 1.125
H 1.810 1.596 -0.404
H -0.934 1.320 0.972
H 0.071 -0.799 -2.216
H -2.474 -0.253 -0.053
H 0.128 -2.155 -0.024
H -0.662 -1.422 1.446
H 1.590 0.577 1.067

16
product, +11.2 kcal/mol relative to the reactant
C 1.273 1.451 0.230
C -0.190 1.164 0.237
C -0.818 0.375 -0.646
O -0.182 -0.271 -1.655
C -2.258 0.133 -0.574
O -2.808 -0.595 -1.377
C 1.162 -2.206 0.886
S 1.433 -1.723 2.398
H 1.453 2.524 0.290
H 1.739 1.067 -0.673
H -0.808 1.606 1.007
H -0.879 -0.736 -2.143
H -2.808 0.634 0.235
H 1.187 -1.521 0.044
H 0.938 -3.244 0.655
H 1.749 0.987 1.096

Bond lengths, start to saddle to product (Å; atoms in order): C3–C7 1.54, 1.99, 3.60; S8–H16 1.34, 1.73, 3.02; C1–H16 3.19, 1.28, 1.09